Computed reactions, easiest found (electronic energies, gas phase; reactants and products apart; closed-shell steps only)

**CN1CC1[SiH3].COC(C)CO**
  C.C[C@H](CO)O[SiH2][C@H]1CN1C   activation energy 72 ± 1 kcal/mol; ΔE = -50 ± 1 kcal/mol
**FC1=N[C@H]2CC[C@@]([SiH3])(C1)N2**
  FC1=C[C@]2([SiH3])CC[C@H]([N-]1)[NH2+]2   activation energy 60 ± 1 kcal/mol; ΔE = +39 ± 1 kcal/mol  (hydrogen shift)
  N=C(F)CC1([SiH3])CC=CN1   activation energy 63 ± 1 kcal/mol; ΔE = +14 ± 1 kcal/mol
  C=C(F)/N=C\CCC(=N)[SiH3]   activation energy 72 ± 1 kcal/mol; ΔE = +35 ± 1 kcal/mol
  FC1=C[C@]2([SiH3])CC[C@H](N1)N2   activation energy 87 ± 1 kcal/mol; ΔE = +11 ± 1 kcal/mol
  CCC1N=C(F)C=C([SiH3])N1   activation energy 95 ± 1 kcal/mol; ΔE = +5 ± 1 kcal/mol
  CCC1([SiH3])CC(F)=NC=N1   activation energy 101 ± 1 kcal/mol; ΔE = +8 ± 1 kcal/mol
**CB1CO1.CC/C=N/SC**
  COB(C)C(C)/C=N/SC   activation energy 36 ± 1 kcal/mol; ΔE = -37 ± 1 kcal/mol
  CB=O.CCC1CN1SC   activation energy 46 ± 2 kcal/mol; ΔE = -22 ± 1 kcal/mol
  CC/C=[N+](/SC)[BH-](C)C=O   activation energy 62 ± 1 kcal/mol; ΔE = -7 ± 1 kcal/mol
**C=C(N)CC(C)S**
  C[C@H]1C[C@](C)(N)S1   activation energy 28 ± 1 kcal/mol; ΔE = -3 ± 1 kcal/mol
  CC(=N)CC(C)S   activation energy 31 ± 1 kcal/mol; ΔE = -5 ± 1 kcal/mol
  C=C(C)N.C=CS   activation energy 59 ± 1 kcal/mol; ΔE = +25 ± 1 kcal/mol
  C=C(N)/C=C/C.S   activation energy 71 ± 1 kcal/mol; ΔE = +18 ± 1 kcal/mol  (loss of hydrogen sulfide)
  [CH-]=C([NH3+])CC(C)S   activation energy 78 ± 1 kcal/mol; ΔE = +73 ± 1 kcal/mol  ([1,3] hydrogen shift)
  C=C(N)C(C)CS   activation energy 91 ± 1 kcal/mol; ΔE = +1 ± 1 kcal/mol
**C=CC1CCC=N1**
  C[C@H]1[C@H]2CC=CN12   activation energy 50 ± 1 kcal/mol; ΔE = +16 ± 1 kcal/mol
  C1C[C@H]2[C@H]3C[C@@H]1N23   activation energy 63 ± 1 kcal/mol; ΔE = +18 ± 1 kcal/mol
  C=C[C-]1CCC=[NH+]1   activation energy 71 ± 1 kcal/mol; ΔE = +28 ± 1 kcal/mol  ([1,2] hydrogen shift)
  C#C.C1=NCCC1   activation energy 74 ± 1 kcal/mol; ΔE = +39 ± 1 kcal/mol  (loss of acetylene)
**CSN/N=C\C(=O)O**
  CS/N=N/C=C=O.O   activation energy 40 ± 1 kcal/mol; ΔE = +36 ± 1 kcal/mol  (loss of water)
  C=S.N=NCC(=O)O   activation energy 53 ± 1 kcal/mol; ΔE = +27 ± 1 kcal/mol
  CS/N=N/CC(=O)O   activation energy 65 ± 1 kcal/mol; ΔE = +2 ± 1 kcal/mol
  CSNN=C=C(O)O   activation energy 84 ± 1 kcal/mol; ΔE = +49 ± 1 kcal/mol  ([1,3] hydrogen shift)
**C[C@H]1C[C@H](C)C1[C@](O)(Cl)Br**
  Br.C[C@H]1C[C@H](C)C1C(=O)Cl   activation energy 27 ± 1 kcal/mol; ΔE = -2 ± 1 kcal/mol  (loss of hydrogen bromide)
  C[C@H]1C[C@H](C)C1C(=O)Br.Cl   activation energy 31 ± 1 kcal/mol; ΔE = -3 ± 1 kcal/mol  (loss of hydrogen chloride)
  Br.C[C@H]1C[C@H](C)C1=C(O)Cl   activation energy 40 ± 1 kcal/mol; ΔE = +19 ± 1 kcal/mol  (loss of hydrogen bromide)
  C[C@H]1C[C@H](C)C1=C(O)Br.Cl   activation energy 44 ± 1 kcal/mol; ΔE = +18 ± 1 kcal/mol  (loss of hydrogen chloride)
  C/C=C/C(O)(Cl)Br.C=CC   activation energy 65 ± 2 kcal/mol; ΔE = +22 ± 1 kcal/mol  (retro-[2+2] cycloaddition)
  C/C=C\C(O)(Cl)Br.C=CC   activation energy 76 ± 2 kcal/mol; ΔE = +25 ± 1 kcal/mol  (retro-[2+2] cycloaddition)
  C[C@H]1C[C@H](C)C1=C(Cl)Br.O   activation energy 82 ± 1 kcal/mol; ΔE = +17 ± 1 kcal/mol  (loss of water)
**C=C/C(N)=C(O)/C=C/N**
  C/C=C(/N)C(=O)/C=C/N   activation energy 25 ± 1 kcal/mol; ΔE = -12 ± 1 kcal/mol  ([1,5] hydrogen shift)